Calculated barriers for different R in [R]CN=C with 1-methoxybutadiene ([4+2] cycloaddition) (gas phase, no zero-point energy; relative to separate molecules; lowest routes found; machine-learned potential, ±0.8 kcal/mol)

R = trifluoromethoxy: C=C/C=C/OC.C=NCOC(F)(F)F → COC1C=CCN(COC(F)(F)F)C1

R,barrier relative to R = H / kcal/mol,reaction energy / kcal/mol
H,0,-30
trifluoromethoxy,1,-30
bromo,1,-36
cyanomethyl,8,-28
hydroxymethyl,8,-29
(R = H: 26 kcal/mol)